Easiest reactions found, calculated (electronic energies, gas phase; reactants and products apart; closed-shell steps only)

product, reaction energy, barrier (kJ/mol)

Reactions of CC1(Br)NC(=O)O1
CC(=N)Br.O=C=O	-65 ± 2	142 ± 2  (retro-[2+2] cycloaddition)
CC(=O)Br.N=C=O	-7 ± 2	144 ± 2  (retro-[2+2] cycloaddition)
CC(=O)NC(=O)Br	-61 ± 2	165 ± 2
Reactions of N#CC(=C=S)C=O
N=C=C=C=S.[C-]#[O+]	+70 ± 2	226 ± 2  (loss of carbon monoxide)
O=CN=C=C=C=S	+65 ± 2	255 ± 2  ([1,3] shift of a group)
N#CC=C=S.[C-]#[O+]	+9 ± 2	262 ± 2  (loss of carbon monoxide)
N#CC1=C(C=O)S1	+147 ± 2	275 ± 9
N#COC=C=C=S	+159 ± 2	286 ± 2  ([1,3] shift of a group)
Reactions of CC(=N)N=S.CC(N)(Cl)ON
CC(=N)NSNOC(C)(N)Cl	-146 ± 9	65 ± 9  (addition)
Reactions of CCCCC/C(=C/F)[SiH2]C
C=C(CF)[SiH2]C.C=CCC	+109 ± 3	248 ± 3
C[SiH2][C@@H]1CCC[C@H](C)[C@H]1F	-98 ± 3	400 ± 3
Reactions of O=C1CNOCC1O
O[C@@]12CNOC[C@@H]1O2	+81 ± 2	240 ± 2
N=CC(=O)C(O)CO	-108 ± 2	266 ± 2
O[C@@H]1CON2C[C@]12O	+98 ± 2	292 ± 2
O=C1C[NH2+]O[CH-]C1O	+299 ± 2	303 ± 2  (hydrogen shift)
OC1=CNOCC1O	+44 ± 2	326 ± 2  ([1,3] hydrogen shift)
Reactions of O=CC(O)(CF)CCS
O[C@@H]1SCC[C@@]1(O)CF	-45 ± 3	160 ± 3
O[C@@H]1O[C@@]1(CF)CCS	+76 ± 3	254 ± 3
O.O=C/C(=C\CS)CF	+59 ± 3	299 ± 3  (loss of water)
O=CSCCC(O)CF	-27 ± 3	302 ± 3
O.O=C/C(=C\F)CCS	+54 ± 3	342 ± 3  (loss of water)
C=S.CC(O)(C=O)CF	+110 ± 3	376 ± 9
CCS.O=CC(=O)CF	+89 ± 3	400 ± 3
Reactions of BC=C=C(B)C(C)C=S
BC1=C=CBSCC1C	-162 ± 3	88 ± 3
BC#C[C@]1(B)[C@H](C)[C@@H]1S	+23 ± 3	112 ± 3
Reactions of CC(N)CC=O.NCN(P)C=S
C[C@@H](N)C[C@H](O)S[C]N(P)CN	+82 ± 4	118 ± 4  (addition)
CC(N)CCOPN(C=S)CN	-107 ± 4	171 ± 4  (addition)
Reactions of C#CN(C)SC.COC(=O)CS
C=C(SCC(=O)OC)N(C)SC	-180 ± 4	104 ± 4  (addition)
Reactions of CC1=C[C@@H](S)CC[C@H]1C
C[C@@H]1[C@H]2S[C@H]2CC[C@H]1C	+1 ± 3	235 ± 3
C[C@@H]1CCC=C[C@]1(C)S	+5 ± 3	237 ± 9  ([1,3] shift of a group)
C=C1C=CCCC1C.S	+79 ± 3	265 ± 3  (loss of hydrogen sulfide)
C/C=C(C)/C=C/S.C=C	+185 ± 3	278 ± 3  (retro-[4+2] cycloaddition)
C=C(C)C(C)CCC=S	+95 ± 3	321 ± 3
CCC(C)/C(C)=C\C=S	+66 ± 3	341 ± 3
Reactions of CC[C@@H](C)[C@@](S)(Br)[C@H](C)SC
CCC(C)[C-]([SH+]Br)C(C)SC	+86 ± 3	120 ± 3  ([1,2] shift of a group)
CCC(C)C(=S)Br.CCSC	+58 ± 3	337 ± 3
Reactions of C=NCO/C=C/C(C)CO
C=NC[C@@H](C=O)[C@@H](C)CO	-58 ± 3	127 ± 3  ([3,3] sigmatropic shift)
C=NCOC/C=C/C.C=O	+93 ± 3	222 ± 3  (loss of formaldehyde)
C=NCOC[C@@H]1OC[C@H]1C	+38 ± 3	329 ± 3